[4+2] cycloaddition: 6 computed examples (gas phase, electronic energies; relative to separate molecules; ±0.9 kcal/mol)

(barrier; kcal/mol)
- C/C=C(\F)Cl.C/N=C(/O)C=S → C[C@@H]1N(C)C(O)=CS[C@@]1(F)Cl: 28.9
- CC/C=C/N=N.NOc1ccco1 → CC/C=C/N1N[C@@H]2C=C[C@@]1(ON)O2: 23.1
- ClC1=NC1Cl.O=C(F)C#CO → OC1=C=C(F)O[C@@]2(Cl)[C@H](Cl)N12: 21.1
- CCC1=COC1.S=C1C[C-]2[S+]3OC123 → CCC12COC1C13C[C-](S2)C12O[S+]23: 25.1
- CC=C=C(C)Br.N=C1C=CC=C1 → C/C(Br)=C1/[C@@H]2C=C[C@@H](C2=N)[C@@H]1C: 16.5
- C#CC(=O)C=S.S=C1CC(=S)N2N=C1O2 → S=CC1=C=CC2(CC(=S)C3=NN2O3)SO1: 28.7